Computed reactions, easiest found (gas phase, electronic energies; relative to separate molecules; products apart, ions in contact; closed-shell steps only)

# CN1OC1(F)S

| product | reaction energy (eV) | barrier (eV) | kind |
|---|---|---|---|
| CN(S)C(=O)F | -2.45 ± 0.02 | 1.22 ± 0.09 |  |
| CN(O)C(F)=S | -0.89 ± 0.02 | 1.72 ± 0.02 |  |
| CN1OC1=S.F | 0.32 ± 0.02 | 1.92 ± 0.02 | loss of hydrogen fluoride |
| C=NC(O)(F)S | -1.87 ± 0.02 | 1.95 ± 0.02 |  |
| CN(F)C(=O)S | -0.68 ± 0.02 | 2.22 ± 0.09 |  |


# C/[NH+]=C(\C)C(=N)[O-]

| product | reaction energy (eV) | barrier (eV) | kind |
|---|---|---|---|
| C=C(NC)C(N)=O | -0.89 ± 0.02 | 1.01 ± 0.02 | [1,4] hydrogen shift |
| CNC1(C)NC1=O | 0.70 ± 0.02 | 1.11 ± 0.02 | ring closure (ring of 3) |
| C/N=C(\C)C(N)=O | -1.04 ± 0.02 | 1.19 ± 0.02 | [1,4] hydrogen shift |
| C=C(NC)C(=N)O | -0.29 ± 0.02 | 1.47 ± 0.02 | [1,4] hydrogen shift |


# CCC(Br)C(=O)C(C)=O

| product | reaction energy (eV) | barrier (eV) | kind |
|---|---|---|---|
| CC/C(Br)=C1\OC1(C)O | 1.51 ± 0.03 | 2.39 ± 0.03 |  |
| Br.C/C=C/C(=O)C(C)=O | 0.73 ± 0.03 | 2.39 ± 0.03 | loss of hydrogen bromide |
| Br.C/C=C\C(=O)C(C)=O | 0.82 ± 0.03 | 2.57 ± 0.03 | loss of hydrogen bromide |
| C=C.CC(=O)/C(O)=C\Br | 1.53 ± 0.03 | 2.82 ± 0.03 | loss of ethylene |
| C=C(O)C(=O)C(Br)CC | 0.22 ± 0.03 | 3.14 ± 0.03 | [1,3] hydrogen shift |
| CC/C(Br)=C(\O)C(C)=O | 0.22 ± 0.03 | 3.24 ± 0.03 | [1,3] hydrogen shift |


# CC(F)(F)C1CN1

| product | reaction energy (eV) | barrier (eV) | kind |
|---|---|---|---|
| [CH2-]/[NH+]=C\C(C)(F)F | 0.92 ± 0.02 | 2.19 ± 0.02 | ring opening |
| CC(=N)C(C)(F)F | -0.82 ± 0.02 | 2.72 ± 0.09 |  |
| CC(F)(F)CC=N | -0.69 ± 0.02 | 2.81 ± 0.09 |  |
| CC(F)(F)/C=C/N | -0.67 ± 0.02 | 2.86 ± 0.02 |  |
| C=C(F)C1CN1.F | 1.00 ± 0.02 | 3.01 ± 0.02 | loss of hydrogen fluoride |
| C/C(F)=C1\CN1.F | 1.47 ± 0.02 | 3.43 ± 0.02 | loss of hydrogen fluoride |


# F[C@H]1O[C@]1(F)Br

| product | reaction energy (eV) | barrier (eV) | kind |
|---|---|---|---|
| O=C(F)C(F)Br | -1.30 ± 0.02 | 1.47 ± 0.02 |  |
| O=CC(F)(F)Br | -0.79 ± 0.02 | 2.23 ± 0.02 |  |


# CPO/C(O)=N/C#CCl

| product | reaction energy (eV) | barrier (eV) | kind |
|---|---|---|---|
| CPOC(=O)N=C=CCl | -0.76 ± 0.03 | 1.21 ± 0.03 | [1,5] hydrogen shift |
| C=P.O=C(O)NC#CCl | 0.98 ± 0.03 | 1.76 ± 0.03 |  |


# C1NC/C(=C2/CCOC2)N1

| product | reaction energy (eV) | barrier (eV) | kind |
|---|---|---|---|
| C=N/C(CN)=C1\CCOC1 | 0.47 ± 0.03 | 2.70 ± 0.03 |  |
| C=NCC(=N)C1CCOC1 | 0.28 ± 0.03 | 2.76 ± 0.03 |  |
| C1C[C@]2(CO1)[C@@H]1CNCN12 | 0.52 ± 0.03 | 3.10 ± 0.03 |  |
| C1=[NH+][C-](C2CCOC2)CN1 | 1.39 ± 0.03 | 3.28 ± 0.03 | [1,4] hydrogen shift |
| C=C/C(CO)=C1/CNCN1 | 0.18 ± 0.03 | 3.62 ± 0.03 |  |


# C#C/C(=N/OC)NC

| product | reaction energy (eV) | barrier (eV) | kind |
|---|---|---|---|
| C.C#C/C(N=O)=N\C | 1.29 ± 0.02 | 3.18 ± 0.09 | loss of methane |
| C=C1/C(=N/C)N1OC | 1.25 ± 0.02 | 3.89 ± 0.03 |  |
| C#C/N=C(\NC)OC | -1.60 ± 0.02 | 4.42 ± 0.02 |  |


# C=c1ooc(=S)c1=C.N/C=C\SC=O

| product | reaction energy (eV) | barrier (eV) | kind |
|---|---|---|---|
| N[C@H]1Cc2ooc(=S)c2C[C@H]1SC=O | -2.25 ± 0.04 | 0.58 ± 0.05 | [4+2] cycloaddition |
| C=C1OO[C@H](S[C@H](C=N)SC=O)C1=C | -0.15 ± 0.04 | 1.70 ± 0.04 | addition |


# CSCCC=N.S/C=N/OCCl

| product | reaction energy (eV) | barrier (eV) | kind |
|---|---|---|---|
| CSCCC=[NH2+].[S-]/C=N/OCCl | -0.16 ± 0.04 | -0.08 ± 0.04 | hydrogen transfer between molecules |
| CSCCC(N)N(C=S)OCCl | -0.74 ± 0.04 | 0.33 ± 0.04 | addition |
| CSC/C=C\NC(S)NOCCl | -0.38 ± 0.04 | 1.60 ± 0.04 | addition |


# CN(C)C=S.COC(C)N=S

| product | reaction energy (eV) | barrier (eV) | kind |
|---|---|---|---|
| COC(C)N([S-])SC=[N+](C)C | 0.31 ± 0.09 | 0.48 ± 0.09 | addition |
| CO/C(C)=N/SC(S)N(C)C | -1.37 ± 0.09 | 0.56 ± 0.09 | addition |
| CO/C=N\SSC(C)N(C)C | -1.31 ± 0.09 | 2.51 ± 0.09 |  |


# C/C(CN)=N\N.C/C=C1/N=CS1

| product | reaction energy (eV) | barrier (eV) | kind |
|---|---|---|---|
| C/C=C1\SCN1C(C)(CN)N=N | -0.34 ± 0.04 | 2.09 ± 0.04 | addition |